Calculated reaction energies (gas phase, electronic energies; products apart; ±0.6 kcal/mol)

Reactant: C=COC(CN)CO
Product: CC=O.NC/C=C/O
Reaction energy: 4.1 kcal/mol

Reactant: C=COC(CN)CO
Product: C[C@@H]1NC[C@H](CO)O1
Reaction energy: -18.8 kcal/mol

Reactant: C=COC(CN)CO
Product: C=CO.N/C=C/CO
Reaction energy: 11.7 kcal/mol

Reactant: C=COC(CN)CO
Product: C=CO.NC/C=C/O
Reaction energy: 13.4 kcal/mol

Reactant: C=COC(CN)CO
Product: C=COC(=C)CN.O
Reaction energy: 9.8 kcal/mol

Reactant: C=COC(CN)CO
Product: NCC(CO)CC=O
Reaction energy: -18.0 kcal/mol

Reactant: C=COC(CN)CO
Product: C=COCCN.C=O
Reaction energy: 19.8 kcal/mol